Calculated barriers (gas phase, no zero-point energy; relative to separate molecules; closed-shell steps only; from a machine-learned potential)

CC(C)[C:1](C(C)[CH3:3])=[C:2]=O → CC(C)[C@@:1]1([CH:2]=O)[C@H](C)[CH2:3]1 (rearrangement): broken C3–H4; formed C1–C3, C2–H4; Ea = 254 ± 2 kJ/mol

CC(C)C([CH:1](C)C)=[C:2]=O → CC(C)C(=[C:1](C)C)[CH:2]=O ([1,3] hydrogen shift): broken C1–H3; formed C2–H3; Ea = 279 ± 2 kJ/mol

CC(C)[C:1](=C=[O:2])[CH:3](C)[CH3:4] → CC(C)[C:1]#C[OH:2].C[CH:3]=[CH2:4] (loss of propene): broken C1–C3, C4–H5; formed O2–H5; Ea = 300 ± 2 kJ/mol

CC(C)C(C(C)[CH3:3])=[C:1]=[O:2] → CC(C)C1=[C:1]([OH:2])[CH2:3]C1C (rearrangement): broken C3–H4; formed C1–C3, O2–H4; Ea = 352 ± 2 kJ/mol

CC(C)[C:2](=C=[O:3])[CH:1](C)C → CC(C)[C:2]#C[O:3][CH:1](C)C ([1,3] shift of a group): broken C1–C2; formed C1–O3; Ea = 407 ± 2 kJ/mol

* * *

CO.Clc1ccc([CH:1]=[N+]=[N-:2])cc1 → CO.Clc1ccc([C:1]#[N+][NH-:2])cc1 (hydrogen shift, carried by another molecule): broken C1–H3; formed N2–H3; Ea = 286 ± 4 kJ/mol

Clc1ccc([CH:1]=[N+]=[N-:2])cc1.[CH3:3][OH:4] → Clc1ccc([CH:1](/N=[N:2]\[CH3:3])[OH:4])cc1 (two become one): broken C3–O4; formed C1–O4, N2–C3; Ea = 392 ± 9 kJ/mol

* * *

C[C@:1]([C@@H]1CN1)([NH2:2])[OH:3] → C[C:1](C1CN1)=[O:3].[NH3:2] (loss of ammonia): broken C1–N2, O3–H4; formed N2–H4; Ea = 185 ± 2 kJ/mol

C[C@@:1]([C@H]1CN1)([NH2:2])[OH:3] → C[C:1](C1CN1)=[NH:2].[OH2:3] (loss of water): broken C1–O3, N2–H4; formed O3–H4; Ea = 225 ± 2 kJ/mol

O[C@:2]([C@@H]1CN1)([CH3:1])[NH2:3] → O[C:2](C1CN1)=[CH2:1].[NH3:3] (loss of ammonia): broken C1–H4, C2–N3; formed N3–H4; Ea = 323 ± 2 kJ/mol

N[C@@:2]([C@@H]1CN1)([CH3:1])[OH:3] → N[C:2](C1CN1)=[O:3].[CH4:1] (loss of methane): broken C1–C2, O3–H4; formed C1–H4; Ea = 343 ± 2 kJ/mol

C[C@@:1](O)([NH2:2])[C@@H:3]1CN1 → C1N[CH2:3]1.C[C:1](O)=[NH:2] (fragmentation): broken C1–C3, N2–H4; formed C3–H4; Ea = 406 ± 2 kJ/mol